Isomers by computed energy, kcal/mol (gas phase, no zero-point energy; best shapes found)

| isomer | energy |
|---|---|
| N#CC(N)(F)CS | 0.0 |
| N=C1SCC1(N)F | 5.1 ± 0.5 |
| NC1(F)[C]NSC1 | 39.2 ± 0.5 |

---

| isomer | energy |
|---|---|
| O=C=NC1=CCC1 | 0.0 |
| C=CC(=C)OC#N | 18.6 ± 0.5 |
| N#COC1=CCC1 | 28.9 ± 0.5 |

---

| isomer | energy |
|---|---|
| O=C(F)C#C/N=C/F | 0.0 |
| O=C=C=C(F)/N=C/F | 2.8 ± 0.6 |
| FC1=C=C=NC(F)O1 | 43.7 ± 0.6 |
| OC(F)=C=C1N=C1F | 50.4 ± 0.6 |

---

| isomer | energy |
|---|---|
| N#CCC(N)(O)CCO | 0.0 |
| N=C1OCCC1(N)CO | 2.0 ± 0.6 |
| N#CC(N)(CO)CCO | 8.3 ± 0.6 |
| N=C1OCC1(N)CCO | 21.6 ± 0.6 |

---

| isomer | energy |
|---|---|
| C[C@@H]1C(=O)OC[C@@]1(C)N | 0.0 |
| CCC(=O)OCC(C)=N | 10.9 ± 0.6 |
| COC(=O)C(C)C(C)=N | 12.1 ± 0.6 |
| C[C@@H]1C(=O)N[C@]1(C)CO | 16.0 ± 0.6 |
| C[C@H](C=O)[C@](C)(N)C=O | 23.5 ± 0.6 |
| CC(=C=O)C(C)(N)CO | 33.8 ± 0.6 |
| C[C@H]1[C@@]2(C)CO[C@]1(O)N2 | 38.2 ± 0.6 |
| C[C@@]1(N)CO[C@@]2(O)C[C@@H]12 | 38.5 ± 0.6 |

---

| isomer | energy |
|---|---|
| CC(=N)CN(N)/C=C\N=S | 0.0 |
| CC(=N)CN(N)/C=C/N=S | 4.4 ± 2.1 |
| CC(=N)CN(N)C=C=NS | 12.0 ± 2.1 |
| CC1(N)CN(N)C=C=NS1 | 12.9 ± 2.1 |